Loss of isocyanic acid: 9 computed examples (electronic energies, gas phase; products apart, ions in contact; closed-shell steps only; ±0.6 kcal/mol)

reaction energy, barrier in kcal/mol
- N#COC1(Br)CCOC1 → BrC1=COCC1.N=C=O: -10, 35
- CCOC(C)=C=C(Br)C(N)=O → CCOC(C)=C=CBr.N=C=O: 18, 84
- NC(=O)C(=C=S)C(=O)Cl → N=C=O.O=C(Cl)C=C=S: 13, 63
- NC(=O)C(=C=S)C(=O)Cl → N=C=O.OC(Cl)=C=C=S: 38, 40
- NC(=O)C=[NH2+] → C=[NH2+].N=C=O: 13, 60
- C=C(OC#N)OC(C)CN → C#COC(C)CN.N=C=O: 16, 42
- CC(O)([SiH3])CCNC=O → CCC(C)(O)[SiH3].N=C=O: 8, 99
- NC(=O)C(=C=S)C(=O)Cl → N=C=O.O=C(Cl)C#CS: 34, 54
- N#COC1(Br)CCOC1 → BrC1=CCOC1.N=C=O: -8, 33